[1,2] hydrogen shift: 14 computed examples (gas phase, electronic energies; closed-shell steps only; machine-learned potential)

(barrier, reaction energy; kcal/mol)
Brc1cnco1 | Brc1c[nH+][c-]o1 | 74.7 ± 0.4 | 30.0 ± 0.4
C[C@@H]1C=C(C(=S)[C@@H](C)C=O)O1 | CC1=[O+]/C(=C(\[S-])C(C)C=O)C1 | 50.8 ± 0.8 | 29.5 ± 2.1
CC[C@@H](C)[C@H]1O[Si@@H]1C(C)=O | CC[C@@H](C)[C@H]1[OH+]/[Si]1=C(/C)[O-] | 55.9 ± 0.7 | 20.5 ± 0.7
C=C(C)c1cnco1 | C=C(C)c1c[nH+][c-]o1 | 74.5 ± 0.6 | 29.7 ± 0.6
CC(=O)c1cnco1 | CC(=O)c1c[nH+][c-]o1 | 78.4 ± 0.6 | 29.3 ± 0.6
C=C1C[C@@H](NO)[C@H](N)C1=S | C=C1C[C@@H](NO)C(=[NH2+])[C@@H]1[S-] | 34.7 ± 0.7 | 21.4 ± 0.7
CC1=N[C@@H](F)C2=C(C)[C@@H]1CC2 | CC1=[NH+][C-](F)C2=C(C)C1CC2 | 79.9 ± 0.9 | 43.5 ± 0.9
FC(F)(F)c1cnco1 | FC(F)(F)C1C#[N+][CH-]O1 | 82.3 ± 0.7 | 67.6 ± 0.6
NCc1cnco1 | NCC1C#[N+][CH-]O1 | 78.3 ± 0.5 | 65.6 ± 0.5
Clc1cnco1 | ClC1C#[N+][CH-]O1 | 81.6 ± 0.4 | 68.2 ± 0.4
CSc1cnco1 | CSc1c[nH+][c-]o1 | 74.4 ± 0.5 | 29.6 ± 0.5
c1ncc(C2CO2)o1 | C1#[N+][CH-]O[C@@H]1[C@H]1CO1 | 78.6 ± 0.6 | 66.8 ± 0.6
C/C=C1\CPN(C)\C1=N\S | C/C=C1\CPN(C)\C1=[NH+]\[S-] | 47.0 ± 0.8 | 5.0 ± 0.7
CS/C(C#N)=N/S | CS/C(C#N)=[NH+]/[S-] | 52.1 ± 0.5 | 8.7 ± 0.5